Calculated reactions (gas phase, no zero-point energy; relative to separate molecules; closed-shell steps only; from a machine-learned potential)

{
  "reactant": "C[SiH2]C(=S)Cl.OCO/C=C/Br",
  "reactions_kcal_mol": [
    {
      "product": "C/[SiH]=C(\\Cl)SC(Br)COCO",
      "barrier": 29.7,
      "error": 0.8,
      "type": "addition"
    },
    {
      "product": "C[SiH2]C(S)(Cl)OCO/C=C/Br",
      "barrier": 35.2,
      "error": 0.8,
      "type": "addition"
    }
  ]
}

---

{
  "reactant": "BC(C)(C)C.Cc1csc(Br)c1",
  "reactions_kcal_mol": [
    {
      "product": "Cc1cc(Br)sc1BC(C)(C)C.[H][H]",
      "barrier": 17.5,
      "error": 0.8
    },
    {
      "product": "BC(C)(C)C[C@@H]1S[C@@H](Br)C=C1C",
      "barrier": 70.1,
      "error": 2.2,
      "type": "addition"
    }
  ]
}

---

{
  "reactant": "NNC(=O)C(=O)CF",
  "reactions_kcal_mol": [
    {
      "product": "[NH2+]=N/C([O-])=C(\\O)CF",
      "barrier": 40.0,
      "error": 0.6,
      "type": "[1,4] hydrogen shift"
    },
    {
      "product": "NNC(=O)/C(O)=C\\F",
      "barrier": 74.5,
      "error": 0.6,
      "type": "[1,3] hydrogen shift"
    }
  ]
}

---

{
  "reactant": "CC1(S)NSNN/C1=C(\\O)Br",
  "reactions_kcal_mol": [
    {
      "product": "CC1(S)NSN[NH2+]/C1=C(\\[O-])Br",
      "barrier": 12.8,
      "error": 0.8,
      "type": "[1,4] hydrogen shift"
    },
    {
      "product": "CC1([S-])[NH2+]SNN/C1=C(\\O)Br",
      "barrier": 34.9,
      "error": 0.8,
      "type": "[1,3] hydrogen shift"
    },
    {
      "product": "C[C@@]12NSNN[C@]1([C@@H](O)Br)S2",
      "barrier": 35.8,
      "error": 0.8
    },
    {
      "product": "CC1=NSNN/C1=C(\\O)Br.S",
      "barrier": 40.6,
      "error": 0.8,
      "type": "loss of hydrogen sulfide"
    },
    {
      "product": "Br.CC1(S)NSNNC1=C=O",
      "barrier": 44.9,
      "error": 0.8,
      "type": "loss of hydrogen bromide"
    }
  ]
}

---

{
  "reactant": "CC(/C=C/CCl)=[O+]/C(C)(C)C",
  "reactions_kcal_mol": [
    {
      "product": "CC(/C=C/CCl)=[O+]/CC(C)C",
      "barrier": 37.7,
      "error": 0.8
    },
    {
      "product": "C/C(=C/CCCl)[O+]1CC1(C)C",
      "barrier": 72.0,
      "error": 2.2
    }
  ]
}

---

{
  "reactant": "N#CC1=NCOC=C1",
  "reactions_kcal_mol": [
    {
      "product": "C=N/C(C#N)=C\\C=O",
      "barrier": 19.3,
      "error": 0.6,
      "type": "ring opening"
    },
    {
      "product": "N#CC1=CCOC=N1",
      "barrier": 48.4,
      "error": 0.6,
      "type": "[1,5] hydrogen shift"
    },
    {
      "product": "N#C[C@@]12C[C@@H]1OC=N2",
      "barrier": 49.9,
      "error": 0.6
    },
    {
      "product": "N=C=C1C=COC=N1",
      "barrier": 105.2,
      "error": 0.6,
      "type": "[1,5] hydrogen shift"
    }
  ]
}

---

{
  "reactant": "C=C(Cl)NCSCC",
  "reactions_kcal_mol": [
    {
      "product": "C=C=NCSCC.Cl",
      "barrier": 42.9,
      "error": 0.6,
      "type": "loss of hydrogen chloride"
    },
    {
      "product": "C#CNCSCC.Cl",
      "barrier": 43.7,
      "error": 0.6,
      "type": "loss of hydrogen chloride"
    },
    {
      "product": "CCSC/N=C(/C)Cl",
      "barrier": 60.1,
      "error": 0.6,
      "type": "[1,3] hydrogen shift"
    }
  ]
}

---

{
  "reactant": "CCOC1=NSCCN1",
  "reactions_kcal_mol": [
    {
      "product": "CC[OH+]C1=NSCC[N-]1",
      "barrier": 58.6,
      "error": 0.6,
      "type": "[1,3] hydrogen shift"
    },
    {
      "product": "CCO/C([NH-])=N/[S+]1CC1",
      "barrier": 65.7,
      "error": 0.7,
      "type": "[1,4] shift of a group"
    },
    {
      "product": "C=CN/C(=N\\S)OCC",
      "barrier": 69.5,
      "error": 2.1
    },
    {
      "product": "CCOC(=N)NCC=S",
      "barrier": 77.1,
      "error": 0.6
    },
    {
      "product": "CCOC1=NSC(C)N1",
      "barrier": 79.4,
      "error": 0.6
    },
    {
      "product": "C=CS/N=C(\\N)OCC",
      "barrier": 80.4,
      "error": 0.7
    },
    {
      "product": "C=N/C(=N\\SC)OCC",
      "barrier": 107.6,
      "error": 0.7
    }
  ]
}

---

{
  "reactant": "CO[C@H]([C@H](O)CO)[C@@H](S)Br",
  "reactions_kcal_mol": [
    {
      "product": "Br.CO[C@@H](C=S)[C@H](O)CO",
      "barrier": 36.3,
      "error": 0.7,
      "type": "loss of hydrogen bromide"
    },
    {
      "product": "CO/C(=C\\CO)C(S)Br.O",
      "barrier": 71.1,
      "error": 0.7,
      "type": "loss of water"
    },
    {
      "product": "CO/C(=C\\Br)C(O)CO.S",
      "barrier": 72.4,
      "error": 2.1,
      "type": "loss of hydrogen sulfide"
    },
    {
      "product": "C=C(O)[C@@H](OC)[C@@H](S)Br.O",
      "barrier": 72.8,
      "error": 0.7,
      "type": "loss of water"
    }
  ]
}

---

{
  "reactant": "CN1C=C(F)N1N.O/C=N\\C(O)Br",
  "reactions_kcal_mol": [
    {
      "product": "CN1[C@@H]([C@H](O)/N=C(\\O)Br)[C@H](F)N1N",
      "barrier": 39.1,
      "error": 0.9,
      "type": "addition"
    }
  ]
}

---

{
  "reactant": "N=C(C=O)OC1=CC1",
  "reactions_kcal_mol": [
    {
      "product": "N#CC=O.O=C1CC1",
      "barrier": 35.9,
      "error": 0.6
    },
    {
      "product": "N=C=COC1CC1=O",
      "barrier": 57.0,
      "error": 0.6,
      "type": "[3,3] sigmatropic shift"
    },
    {
      "product": "O=C/N=C/OC1=CC1",
      "barrier": 96.0,
      "error": 2.1
    }
  ]
}

---

{
  "reactant": "C[C@@]1(Cl)N[C@H]1Cl.N=C=NC=O",
  "reactions_kcal_mol": [
    {
      "product": "C[C@@]1(Cl)N[C@]1(Cl)C(=N)/N=C\\O",
      "barrier": 43.5,
      "error": 0.8,
      "type": "addition"
    },
    {
      "product": "C[C@@]1(Cl)N[C@]1(Cl)C(=N)NC=O",
      "barrier": 69.2,
      "error": 0.8,
      "type": "addition"
    },
    {
      "product": "N=C/N=C\\OC[C@@]1(Cl)N[C@H]1Cl",
      "barrier": 76.8,
      "error": 0.8,
      "type": "addition"
    }
  ]
}